Calculated reactions, lowest barriers found (gas phase, no zero-point energy; products apart; ±2 kJ/mol)

Reactions of C=C[C@](C)(Cl)[C@@H](C)Cl
1. C=CC(=C)C(C)Cl.Cl; Ea = 221 kJ/mol, ΔE 71 kJ/mol
2. C=CC(C)(Cl)C=C.Cl; Ea = 263 kJ/mol, ΔE 87 kJ/mol
3. C/C=C(/C)Cl.C=CCl; Ea = 269 kJ/mol, ΔE 101 kJ/mol
4. C=C=C(C)C(C)Cl.Cl; Ea = 272 kJ/mol, ΔE 116 kJ/mol
5. C=CC(C)C(C)(Cl)Cl; Ea = 289 kJ/mol, ΔE 7 kJ/mol
6. C=CC(Cl)(Cl)C(C)C; Ea = 318 kJ/mol, ΔE 17 kJ/mol
7. C=CC(C)(C)C(Cl)Cl; Ea = 319 kJ/mol, ΔE 20 kJ/mol